Calculated reactions, lowest barriers found (gas phase, no zero-point energy; products apart; closed-shell steps only)

reaction, barrier, reaction energy (kJ/mol)
C[C@H](C(O)=C=CO)[C@](C)(N)O>>C[C@H](C(=O)/C=C\O)[C@](C)(N)O,166 ± 3,-156 ± 3
C[C@H](C(O)=C=CO)[C@](C)(N)O>>C#CC(=O)[C@@H](C)[C@](C)(N)O.O,187 ± 3,29 ± 3
C[C@H](C(O)=C=CO)[C@](C)(N)O>>CC(=O)C(C)C(O)=C=CO.N,190 ± 3,41 ± 3
C[C@H](C(O)=C=CO)[C@](C)(N)O>>CC(=N)C(C)C(O)=C=CO.O,237 ± 3,47 ± 3
C[C@H](C(O)=C=CO)[C@](C)(N)O>>C#C/C(O)=C(\C)C(C)(N)O.O,283 ± 3,62 ± 3
C[C@H](C(O)=C=CO)[C@](C)(N)O>>CCC(C)(N)O.O=CC#CO,405 ± 3,123 ± 3
C=C1C=C2CN=C(Br)C2(Br)C1>>BrCC1=CC2=C(C1)C(Br)=NC2,156 ± 9,-20 ± 3
C=C1C=C2CN=C(Br)C2(Br)C1>>Br.C=C1C=C2C=NC(Br)=C2C1,163 ± 3,68 ± 3
C=C1C=C2CN=C(Br)C2(Br)C1>>CC1=C[C@]23CN=C(Br)[C@@]2(Br)[C@H]13,434 ± 3,171 ± 3
CSC(/C=C\F)=C(/O)CC=N>>CS/C(=C/CF)C(=O)CC=N,159 ± 3,-12 ± 3
CSC(/C=C\F)=C(/O)CC=N>>CS/C(=C\CF)C(=O)CC=N,262 ± 3,-20 ± 3
S=C=C1OCC2NC2=C1Br>>[NH-]C1=CCOC(C#[S+])=C1Br,115 ± 9,-10 ± 9
S=C=C1OCC2NC2=C1Br>>S=C=C1OCCN=C=C1Br,200 ± 3,-19 ± 3
S=C=C1OCC2NC2=C1Br>>[O-]CC1[NH+]=C1C(Br)=C=C=S,221 ± 9,199 ± 9
S=C=C1OCC2NC2=C1Br>>N=C1C=COC(=C=S)C1Br,272 ± 9,-201 ± 3
CC(=O)[C@H](C)[C@@H](S)CO>>C[C@@H]1[C@@H](S)CO[C@]1(C)O,148 ± 3,-24 ± 3
CC(=O)[C@H](C)[C@@H](S)CO>>C[C@@H]1[C@@H](S)CO[C@@]1(C)O,159 ± 3,-19 ± 3
CC(=O)[C@H](C)[C@@H](S)CO>>C[C@@H]1[C@H](CO)S[C@@]1(C)O,170 ± 3,24 ± 3
CC(=O)[C@H](C)[C@@H](S)CO>>C.C[C@H]1C(=O)S[C@H]1CO,309 ± 3,30 ± 3
CC(=O)[C@H](C)[C@@H](S)CO>>C=O.CC(=O)C(C)CS,406 ± 3,84 ± 3
C/C(=C/S)C(C)(C)C(C)N>>CC(C)=C(C)CS.CC=N,206 ± 3,60 ± 3
C/C(=C/S)C(C)(C)C(C)N>>C[C@@H](C=S)C(C)(C)[C@H](C)N,210 ± 3,-7 ± 3
C/C(=C/S)C(C)(C)C(C)N>>C=CN.CC(C)=C(C)CS,247 ± 3,73 ± 3
C/C(=C/S)C(C)(C)C(C)N>>C.C/C(C=S)=C(\C)C(C)N,288 ± 3,47 ± 3
C/C(=C/S)C(C)(C)C(C)N>>C/C(=C/S)C(C)C.CC=N,399 ± 3,58 ± 3
C#CO[C@]1(C)C[C@@H]1Cl>>C=C=O.CC1=CC1Cl,174 ± 2,-10 ± 2
C#CO[C@]1(C)C[C@@H]1Cl>>C=C1CC1Cl.C=C=O,177 ± 2,-26 ± 2
CCC1=CCC1=C(C)C>>CC(C)=C1CCC12CC2,342 ± 9,35 ± 2
CCC1=CCC1=C(C)C>>CCC1=CC=C1C(C)C,363 ± 2,152 ± 2